[1,5] shift of a group, calculated (electronic energies, gas phase; closed-shell steps only; from a machine-learned potential, ±2 kJ/mol)

reaction energy, barrier in kJ/mol
C=C1C=C(O)SC1C → CC1C/C1=C/C(O)=S: 88, 204
CC(=O)[NH+]=C=C[N+](=O)[O-] → CC(=O)O[N+](=O)C=C=N: -81, 9
C=C(N)/C(C)=N\CO → C=N/C(C)=C(/N)CO: 8, 221
NC1=CC(F)C=C1 → NC1=CC=CC1F: 1, 250
CC(F)(S)C=C=C=S → C/C(F)=C\C#CSS: -20, 205
CCC1(C)CN=CC=C1C → CCN1C=CC(C)=C(C)C1: 24, 269
CC1=CC(=N)CO1 → CC(=O)/C=C1\CN1: 125, 234
CCC#CC#CN=O → CCC(=O)C#CC#N: -357, 249
CC1=C(CBr)CCC=N1 → C=C1CCC(Br)N=C1C: -7, 162
S=CC1=NOCO1 → O=NC1=CSCO1: 62, 260